Isomers, calculated energies in kJ/mol (gas phase, electronic energies; best shapes found; ±2 kJ/mol)

CSN=C=CC(C)=N  0
CSN=C=C=C(C)N  51
CSNC#CC(C)=N  70
C=C(N)C#CNSC  95

FC(Cl)=C=C1C=C1  0
FC#CC1=CC1Cl  20
FC#CC1(Cl)C=C1  41
F[C]C(Cl)=C1C=C1  95